Computed reactions and their energies (gas phase, electronic energies; relative to separate molecules; from a machine-learned potential, ±0.5 kcal/mol)

From CB1CCSC1C
→ C=CSCCBC: ΔE = 29.8 kcal/mol
→ C[B-]1=CC[SH+]C1C: ΔE = 46.7 kcal/mol
→ C/B=C(\C)SCC: ΔE = 42.6 kcal/mol
→ C=CB(C)CCS: ΔE = 18.1 kcal/mol
→ C=BCCSCC: ΔE = 43.8 kcal/mol

From C1=CCC=C1.CC#CC1=CCC1
→ CC#C[C@@]12CC[C@@H]1[C@H]1C=C[C@@H]2C1: ΔE = -30.5 kcal/mol
→ CC1=C(C2=CCC2)[C@@H]2C=C[C@H]1C2: ΔE = -33.9 kcal/mol
→ CC1=C=C2CC[C@@H]2[C@H]2C=CC[C@@H]12: ΔE = -10.8 kcal/mol

From C=CC(/C=C/N)=C\OC
→ CC/C=C(C=O)/C=C/N: ΔE = -21.5 kcal/mol